Calculated reactions, lowest barriers found (gas phase, no zero-point energy; products apart; closed-shell steps only; machine-learned potential)

reaction, barrier, reaction energy (kJ/mol)
C/C(=N/C(C)C)C(=O)F -> CC(C)=N/C(C)=C(\O)F | 198 ± 3 | 60 ± 3
C/C(=N/C(C)C)C(=O)F -> C/C(F)=N/C(C)C.[C-]#[O+] | 240 ± 3 | 21 ± 3
C/C(=N/C(C)C)C(=O)F -> CC(C)=[NH+]/C(C)=C(\[O-])F | 263 ± 3 | 48 ± 3
C/C(=N/C(C)C)C(=O)F -> C=C(NC(C)C)C(=O)F | 272 ± 3 | -2 ± 3
C/C(=N/C(C)C)C(=O)F -> CC(=C=O)N=C(C)C.F | 289 ± 3 | 120 ± 3
C/C(=N/C(C)C)C(=O)F -> CC1=N[C@@H](C)C[C@@]1(O)F | 321 ± 3 | -24 ± 3
CC[C@@H]1CC=NO[C@@H]1Cl -> CCC(CC=N)C(=O)Cl | 235 ± 9 | -142 ± 3
CC[C@@H]1CC=NO[C@@H]1Cl -> CC[C@@H]1C=C[N-][OH+][C@@H]1Cl | 280 ± 3 | 248 ± 3
CC[C@@H]1CC=NO[C@@H]1Cl -> C=CN=O.CC/C=C\Cl | 292 ± 3 | 213 ± 3
CC[C@@H]1CC=NO[C@@H]1Cl -> C/C=C\CC=N.O=CCl | 293 ± 9 | -7 ± 3
CC[C@@H]1CC=NO[C@@H]1Cl -> CCC(C=O)CC(=N)Cl | 308 ± 3 | -123 ± 3
CC[C@@H]1CC=NO[C@@H]1Cl -> C=CNOC(Cl)/C=C/C | 341 ± 3 | 129 ± 3
CC(=N)C(C)(C)C(C)S -> C[C@@H]1S[C@@](C)(N)C1(C)C | 128 ± 3 | -10 ± 3
CC(=N)C(C)(C)C(C)S -> C=CS.CC(C)=C(C)N | 242 ± 3 | 118 ± 3
CC(=N)C(C)(C)C(C)S -> CC(=N)C(C)C.CC=S | 319 ± 3 | 92 ± 3
CC(=N)C(C)(C)C(C)S -> C=C(S)C(C)(C)C(C)N | 322 ± 3 | 34 ± 3
CC(=N)C(C)(C)C(C)S -> CC#N.CC(C)C(C)S | 416 ± 3 | 22 ± 3
CNC(C)(F)C(C)(C)S -> C/N=C(\C)C(C)(C)S.F | 151 ± 3 | 61 ± 3
CNC(C)(F)C(C)(C)S -> C.C/N=C(\F)C(C)(C)S | 298 ± 3 | 63 ± 3
CNC(C)(F)C(C)(C)S -> C=C(C)C(C)(F)NC.S | 318 ± 3 | 93 ± 3
CNC(C)(F)C(C)(C)S -> C=C(F)C(C)(C)S.CN | 326 ± 3 | 121 ± 3
CNC(C)(F)C(C)(C)S -> C/N=C(/C)F.CC(C)S | 429 ± 3 | 78 ± 3
CNC(C)(F)C(C)(C)S -> C/N=C(\C)F.CC(C)S | 439 ± 3 | 82 ± 3
CNC(C)(F)C(C)(C)S -> C=C(F)NC.CC(C)S | 468 ± 3 | 116 ± 3
CO/C=C(/C(C)C)C(C)N[SiH3] -> CC(C)[C@@](C)(C=O)[C@@H](C)N[SiH3] | 340 ± 9 | -76 ± 3
C=C(SC)[C@@H](C)[C@](C)(N)CC -> C.C=C(SC)C(C)C(=N)CC | 358 ± 9 | 51 ± 3
C=C(SC)[C@@H](C)[C@](C)(N)CC -> C=C(SC)C(C)C(C)=N.CC | 423 ± 3 | 60 ± 3
C=C(SC)[C@@H](C)[C@](C)(N)CC -> CC[C@@]1(C)NC[C@@H](SC)[C@H]1C | 432 ± 3 | -27 ± 3